Lowest calculated barriers found (gas phase, no zero-point energy; relative to separate molecules)

**C[C@H]1CCB[C@@H]1F**

| product | barrier (eV) | reaction energy (eV) | kind |
|---|---|---|---|
| C=C(C)CCBF | 0.97 ± 0.02 | -1.45 ± 0.02 |  |
| C[C@H]1CC[C@@H]1BF | 1.09 ± 0.02 | -1.18 ± 0.02 |  |
| B[C@H](F)[C@@H](C)C=C | 1.58 ± 0.02 | 1.12 ± 0.02 |  |
| BCC/C(C)=C/F | 1.64 ± 0.02 | 0.96 ± 0.02 |  |
| B=C(F)C(C)CC | 2.17 ± 0.02 | 2.00 ± 0.02 |  |
| C=BC(F)C(C)C | 2.84 ± 0.02 | 1.24 ± 0.02 |  |
| C=CCCBCF | 3.16 ± 0.09 | 0.79 ± 0.02 |  |


**C=C(CF)[C-]1C2O[S+]12.C[SiH2]/C=C/O**

| product | barrier (eV) | reaction energy (eV) | kind |
|---|---|---|---|
| C[SiH](/C=C/O)C/C(CF)=C1\COS1 | 1.48 ± 0.04 | -1.21 ± 0.04 |  |